Computed reactions and barriers (gas phase, no zero-point energy; reactants and products apart; closed-shell steps only; ±3 kJ/mol)

C=C[C:1](=O)[O:2]C.C[NH:3]C → C=C[C:1](=O)[N:3](C)C.C[OH:2] (exchange): broken C1–O2, N3–H4; formed C1–N3, O2–H4; activation energy 160 kJ/mol, ΔE = +2 kJ/mol

C=[CH:1][C:2](=O)OC.C[NH:3]C → C=[CH2:1].CO[C:2](=O)[N:3](C)C (exchange): broken C1–C2, N3–H4; formed C1–H4, C2–N3; activation energy 283 kJ/mol, ΔE = -32 kJ/mol

C=C[C:1](=O)[O:2]C.CN[CH3:3] → C=C[C:1](=O)[CH2:3]NC.C[OH:2] (exchange): broken C1–O2, C3–H4; formed C1–C3, O2–H4; activation energy 347 kJ/mol, ΔE = +51 kJ/mol

C=C[C:1](OC)=[O:2].CN[CH3:3] → C=C[C:1](OC)([OH:2])[CH2:3]NC (addition): broken C3–H4; formed C1–C3, O2–H4; activation energy 352 kJ/mol, ΔE = +8 kJ/mol

COC(=O)/[CH:2]=[CH:1]\C(F)F.C[NH:3][CH3:4] → COC(=O)[C@H:2]([C@H:1](C(F)F)[CH3:4])[NH:3]C (two become one): broken N3–C4; formed C1–C4, C2–N3; activation energy 302 kJ/mol, ΔE = -122 kJ/mol

CN[CH3:3].COC(=O)/[CH:2]=[CH:1]\C(F)F → CN[CH2:3][CH:2](C(=O)OC)[CH2:1]C(F)F (addition): broken C3–H4; formed C1–H4, C2–C3; activation energy 365 kJ/mol, ΔE = -125 kJ/mol

COC(=O)/[CH:1]=C/[CH2:2]C#N.O[c:3]1cccc[cH:4]1 → COC(=O)[C@@H:1](/C=[CH:2]/C#N)[C@:3]1(O)C=CC=C[CH2:4]1 (addition): broken C2–H5; formed C1–C3, H5–C4; activation energy 186 kJ/mol, ΔE = +47 kJ/mol

C(=[CH2:3])[OH:4].COC(=O)/[CH:2]=[CH:1]/Br → COC(=O)[CH2:2][CH:1](Br)[CH2:3]C=[O:4] (addition): broken O4–H5; formed C1–C3, C2–H5; activation energy 101 kJ/mol, ΔE = -142 kJ/mol

COC(/C=[CH:1]/Br)=[O:2].O[CH:4]=[CH2:3] → COC1=C[C@@H:1](Br)[CH2:3][C@H:4](O)[O:2]1 ([4+2] cycloaddition): formed C1–C3, O2–C4; activation energy 108 kJ/mol, ΔE = -82 kJ/mol

C(=[CH2:3])[OH:4].COC(=O)/[CH:2]=[CH:1]/Br → COC(=O)[CH:2]([CH2:1]Br)[CH2:3]C=[O:4] (addition): broken O4–H5; formed C1–H5, C2–C3; activation energy 116 kJ/mol, ΔE = -140 kJ/mol